Dissociation, calculated (gas phase, no zero-point energy; products in contact)

reaction energy, barrier in eV
- CC[C@@]1(C)CS[C@@]1(N)Br → CCC1(C)CSC1=[NH2+].[Br-]: -0.09 ± 0.03, 0.51 ± 0.03
- NSC/N=C/C/C=C\CO → C=[N+]=CC/C=C\CO.N[S-]: +2.27 ± 0.09, 2.38 ± 0.09
- N#CCS(=O)([O-])(F)Cl → N#CCS(=O)(=O)F.[Cl-]: -1.45 ± 0.02, 0.03 ± 0.03
- NCNC=[NH2+] → C=[NH2+].N=CN: +1.48 ± 0.02, 1.61 ± 0.02
- CC(N)(OCCCl)OON → CC(N)([O-])OCCCl.[NH2+]=O: +0.79 ± 0.09, 0.91 ± 0.09
- C#CC(Cl)(NC)C(C)C → C#C/C(=[NH+]\C)C(C)C.[Cl-]: +0.10 ± 0.03, 0.65 ± 0.03
- NC(Br)O[SiH3] → [Br-].[NH2+]=CO[SiH3]: +0.32 ± 0.02, 0.59 ± 0.02
- CO/C=C(\CSN)CC(C)[SiH3] → C=C(/C=[O+]/C)CC(C)[SiH3].N[S-]: +1.98 ± 0.09, 2.04 ± 0.09